Easiest reactions found, calculated (gas phase, no zero-point energy; reactants and products apart; closed-shell steps only; machine-learned potential)

**CON1CC1C.O=C1SOC([O-])=C=[S+]1**

| product | barrier (kJ/mol) | reaction energy (kJ/mol) | kind |
|---|---|---|---|
| CON1[C@H]([C@@H]2SC(=O)SOC2=O)[C@@H]1C | 65 ± 4 | -327 ± 4 | addition |

* * *

**CO[C@]1(C)C[C@@H](C)CO[C@H]1N**

| product | barrier (kJ/mol) | reaction energy (kJ/mol) | kind |
|---|---|---|---|
| CO[C@@](C)(C=N)C[C@@H](C)CO | 281 ± 3 | 50 ± 3 |  |

* * *

**CC1(CS)CC1=O**

| product | barrier (kJ/mol) | reaction energy (kJ/mol) | kind |
|---|---|---|---|
| C=C(O)/C(C)=C/S | 166 ± 2 | -75 ± 2 |  |
| C/C(=C/S)CC=O | 212 ± 9 | -83 ± 2 |  |
| CC(=O)/C(C)=C\S | 213 ± 9 | -119 ± 2 |  |
| C=S.CC1=C(O)C1 | 224 ± 2 | 205 ± 2 |  |
| CC1CSC(=O)C1 | 273 ± 2 | -207 ± 2 |  |

* * *

**CC1(P)N=CCO1**

| product | barrier (kJ/mol) | reaction energy (kJ/mol) | kind |
|---|---|---|---|
| Cc1ncco1.P | 182 ± 2 | -1 ± 2 |  |
| CC(=P)/N=C\CO | 202 ± 2 | 50 ± 2 |  |
| C/C(P)=N/CC=O | 224 ± 2 | 23 ± 2 |  |
| CC12OCCN1P2 | 247 ± 2 | 22 ± 2 |  |
| C/C(P)=N\CC=O | 252 ± 2 | 32 ± 2 |  |
| C=C(P)/N=C\CO | 256 ± 2 | 80 ± 2 |  |

* * *

**CC[SiH2]C(F)OC**

| product | barrier (kJ/mol) | reaction energy (kJ/mol) | kind |
|---|---|---|---|
| CC[SiH](F)COC | 126 ± 2 | -198 ± 2 |  |
| CC/[SiH]=C\OC.F | 265 ± 2 | 154 ± 2 | loss of hydrogen fluoride |
| CC/[SiH]=C/OC.F | 268 ± 2 | 145 ± 2 | loss of hydrogen fluoride |
| CC[SiH2]C=O.CF | 337 ± 2 | 64 ± 2 | loss of fluoromethane |

* * *

**CC#C[C@]1(O)O[C@@H]1S**

| product | barrier (kJ/mol) | reaction energy (kJ/mol) | kind |
|---|---|---|---|
| CC#CC(=O)C(O)S | 130 ± 2 | -90 ± 2 |  |
| CC#CC(O)(O)C=S | 163 ± 2 | -49 ± 2 |  |

* * *

**COC#CNN.NO[C@H]1N[C@@H]1O**

| product | barrier (kJ/mol) | reaction energy (kJ/mol) | kind |
|---|---|---|---|
| CO[C@H]([C]NN)N1[C@H](O)[C@H]1ON | 132 ± 4 | -90 ± 4 | addition |

* * *

**CS/C(C)=C1/C2=CC21**

| product | barrier (kJ/mol) | reaction energy (kJ/mol) | kind |
|---|---|---|---|
| C#CC12C=S1(C)=C2C | 152 ± 2 | 29 ± 2 |  |
| C=C(SC)C1=CC=C1 | 193 ± 3 | -87 ± 2 |  |
| C=C(SC)C1=C2CC21 | 256 ± 2 | -27 ± 2 | [1,5] hydrogen shift |
| C=[S+][C-](C)C1=C2CC21 | 256 ± 2 | 78 ± 3 | [1,6] hydrogen shift |
| C/C=C1\C2=CC21.C=S | 315 ± 9 | 120 ± 2 |  |
| CSC(C)C1=C2C=C21 | 356 ± 3 | 96 ± 2 | [1,5] hydrogen shift |

* * *

**C=NC=C=NS**

| product | barrier (kJ/mol) | reaction energy (kJ/mol) | kind |
|---|---|---|---|
| S/N=C1/C=NC1 | 123 ± 2 | -30 ± 2 | ring closure (ring of 4) |
| C#CNS.C#N | 234 ± 2 | 78 ± 2 | loss of hydrogen cyanide |

* * *

**C=C1[SiH2]COC1=O**

| product | barrier (kJ/mol) | reaction energy (kJ/mol) | kind |
|---|---|---|---|
| C=C=C1OC[SiH2]O1 | 317 ± 2 | 85 ± 2 | [1,3] shift of a group |
| C=C(C#[O+])[SiH-]CO | 335 ± 2 | 280 ± 9 |  |
| CC(=C=O)[SiH2]C=O | 341 ± 2 | 63 ± 2 |  |
| C=C(C=O)[SiH2]C=O | 342 ± 3 | 86 ± 2 |  |
| CC1=[SiH]COC1=O | 361 ± 9 | 60 ± 2 | [1,3] hydrogen shift |
| C=C1[SiH-]COC1=[OH+] | 379 ± 2 | 219 ± 2 | [1,4] hydrogen shift |
| C=C=[SiH]COC=O | 383 ± 2 | 200 ± 2 |  |

* * *

**C=CC(=C)/C(=C/N=O)CC**

| product | barrier (kJ/mol) | reaction energy (kJ/mol) | kind |
|---|---|---|---|
| C=CC(=C)C(/C=N\O)=C\C | 100 ± 9 | -51 ± 9 | [1,5] hydrogen shift |
| C=CC1=C(CC)C(N=O)C1 | 174 ± 9 | 23 ± 9 | ring closure (ring of 4) |
| C=CC(=C)C1C=NOCC1 | 310 ± 9 | -77 ± 9 |  |

* * *

**C/C=N\C(N)=O.COC(C)(O)Cl**

| product | barrier (kJ/mol) | reaction energy (kJ/mol) | kind |
|---|---|---|---|
| CO[C@](O)(Cl)C[C@H](C)/N=C(/N)O | 207 ± 4 | -57 ± 4 | addition |